Calculated reactions, lowest barriers found (gas phase, electronic energies; relative to separate molecules; from a machine-learned potential, ±0.9 kcal/mol)

# CC1=C2PC12C.O=c1ccsn1O
  CC1=C(C)[C@]2(O[C@]23C=CSN3O)P1   ΔE -31.1 kcal/mol; barrier 17.4 kcal/mol